Isomers, calculated energies in kJ/mol (gas phase, electronic energies; best shapes found; from a machine-learned potential)

OP(F)C1=CSCC=N1 < OP(F)C1=NC=CSC1 < C=C(/N=C\C=S)P(O)F < OP(F)C1=NCC=[S+][CH-]1
0, 5 ± 3, 103 ± 3, 109 ± 3

CC(=O)C1=COC(S)C1 < C/C(O)=C(/C=O)CC=S < C/C(O)=C(\C=O)CC=S < CC(=O)C(/C=C/S)=C/O < CC(=O)[C@@]1(C=O)C[C@H]1S
0, 11 ± 3, 20 ± 3, 28 ± 3, 38 ± 3

CN(C)C(C=O)COC(F)(F)F < CN(C)/C(=C/O)COC(F)(F)F < [CH]N(C)C(CO)COC(F)(F)F
0, 18 ± 4, 130 ± 4

C=C[C@@H](C)C[C@H](C=O)c1ccco1 < O=CC(CC1CCC1)c1ccco1 < C1=CC2OCC(CC3CCC3)=C2O1 < O=CC=C=CC(C=O)CC1CCC1 < O=C[C@@H]1C[C@H]2CC[C@H]2[C@@H]2C=C[C@@H]1O2
0, 13 ± 2, 130 ± 2, 148 ± 2, 240 ± 2

C=C(CC(C)C)NCS < C/C(CC(C)C)=[NH+]\C[S-] < C/C(CC(C)C)=[NH+]/C[S-] < C=C(CC(C)C)[NH2+]C[S-]
0, 68 ± 3, 69 ± 3, 117 ± 3

C[C@@]1(F)[C@H](Br)NC[C@@H]1F < C[C@H]1NC[C@H](F)[C@]1(F)Br < C[C@]1(F)[C-](F)C[NH2+][C@H]1Br
0, 10 ± 3, 294 ± 3

CS(=O)(=O)/C(=C\O)CC(F)F < CS(=O)(=O)C(C=O)CC(F)F < CS(=O)(=O)/C(=C/O)CC(F)F < CS(=O)(O)=C(C=O)CC(F)F < C=S(=O)(O)C(C=O)CC(F)F < C=S1(=O)OC(O)C1CC(F)F
0, 4 ± 3, 10 ± 3, 122 ± 3, 195 ± 3, 216 ± 3

CC/C(=N\O)C(N)=O < CC/C([NH+]=O)=C(/N)[O-] < CC/C(=N\O)C(=N)O < CCC(N=O)C(N)=O < CC/C(N=O)=C(/N)O < CCC1(NO)OC1=N
0, 53 ± 2, 60 ± 2, 82 ± 2, 115 ± 2, 209 ± 2

C#CCC(C=O)CC(C)=O < C#CCC(C=O)CCC=O < C#CCC(C=O)/C=C/CO < C#CC[C@@H](C=O)C[C@H]1CO1 ≈ C=C1C[C@@]1(C=O)C[C@H]1CO1 < C#CC/C(=C/O)CC1CO1 < O[C@@H]1C=C=C[C@@H]1C[C@H]1CO1
0, 37 ± 2, 88 ± 2, 124 ± 2, 124 ± 2, 145 ± 2, 298 ± 9

CC(C)CCC(Cl)C=O < CC(C)CC(C=O)CCl < CC(CC=O)CCCCl < CC(C)C/C(=C/O)CCl
0, 2 ± 3, 3 ± 3, 23 ± 3